Calculated reactions, lowest barriers found (gas phase, no zero-point energy; relative to separate molecules; products apart, ions in contact; closed-shell steps only)

From CCC1(Cl)OC(N)(N)S1
  CCC(=S)Cl.NC(N)=O   Ea = 49 ± 3 kJ/mol   reaction energy -39 ± 3 kJ/mol
  CCC(=O)Cl.NC(N)=S   Ea = 56 ± 3 kJ/mol   reaction energy -55 ± 3 kJ/mol

---

From C=C[C@@]1(OCC)N[C@@H]1CN
  C=C[C-](/[NH+]=C\CN)OCC   Ea = 230 ± 9 kJ/mol   reaction energy +86 ± 3 kJ/mol
  C=CC(OCC)C(=N)CN   Ea = 235 ± 9 kJ/mol   reaction energy -52 ± 3 kJ/mol
  C=CC1=NC1CN.CCO   Ea = 277 ± 3 kJ/mol   reaction energy +91 ± 3 kJ/mol

---

From CC(=O)C(C)C1=CC1
  CC=C=CCC(C)=O   Ea = 237 ± 2 kJ/mol   reaction energy -82 ± 1 kJ/mol
  C[C@@H]1C2(C=C2)[C@]1(C)O   Ea = 273 ± 1 kJ/mol   reaction energy +130 ± 1 kJ/mol
  C=C(O)C(C)C1=CC1   Ea = 292 ± 1 kJ/mol   reaction energy +48 ± 1 kJ/mol
  CC1=C2C[C@@H]2O[C@@H]1C   Ea = 292 ± 1 kJ/mol   reaction energy +77 ± 1 kJ/mol
  CC=C1C=C1.CC=O   Ea = 296 ± 1 kJ/mol   reaction energy +146 ± 1 kJ/mol

---

From CCC#CC1CCCCO1
  CCC#CCCCCC=O   Ea = 330 ± 9 kJ/mol   reaction energy +4 ± 2 kJ/mol
  C=CCCC(O)C#CCC   Ea = 349 ± 2 kJ/mol   reaction energy +52 ± 2 kJ/mol

---

From ClC1CC=CO1.FC1=NCC=C1
  FC1=NC=C[C@@H]1[C@H]1CC[C@@H](Cl)O1   Ea = 117 ± 4 kJ/mol   reaction energy -95 ± 4 kJ/mol
  FC1=NC[C@@H]([C@H]2C=C[C@H](Cl)O2)C1   Ea = 137 ± 4 kJ/mol   reaction energy -95 ± 4 kJ/mol
  F[C@@]1([C@@H]2CO[C@@H](Cl)C2)C=CC=N1   Ea = 147 ± 4 kJ/mol   reaction energy -76 ± 4 kJ/mol
  F[C@@]1([C@H]2CO[C@@H](Cl)C2)C=CC=N1   Ea = 152 ± 4 kJ/mol   reaction energy -74 ± 4 kJ/mol
  FC1=NC[C@@H]([C@@H]2C=C[C@@H](Cl)O2)C1   Ea = 153 ± 4 kJ/mol   reaction energy -92 ± 4 kJ/mol
  FC1=CCCN1C1=CCC(Cl)O1   Ea = 263 ± 4 kJ/mol   reaction energy -39 ± 4 kJ/mol

---

From CC[C@@]12C[C@@H](OC=C1O)C2=O
  CCC1=C(O)[C@@H]2O[C@H](C1)C2=O   Ea = 164 ± 9 kJ/mol   reaction energy -24 ± 2 kJ/mol
  CCC1=C(O)C(OC=C=O)C1   Ea = 194 ± 3 kJ/mol   reaction energy +108 ± 2 kJ/mol
  C=CC(=O)/C(CC)=C(/O)C=O   Ea = 205 ± 2 kJ/mol   reaction energy -78 ± 2 kJ/mol
  CC[C@@]12C[C@@H](OCC1=O)C2=O   Ea = 251 ± 2 kJ/mol   reaction energy -53 ± 2 kJ/mol
  CC[C@@H]1C[C@@H](OC=C=O)C1=O   Ea = 373 ± 2 kJ/mol   reaction energy +65 ± 2 kJ/mol

---

From CNSN(NC)C(C)C
  C/N=N/C(C)C.C[NH2+][S-]   Ea = 132 ± 3 kJ/mol   reaction energy +87 ± 3 kJ/mol
  CNN=C(C)C.CNS   Ea = 168 ± 3 kJ/mol   reaction energy +36 ± 3 kJ/mol
  CN=S.CNNC(C)C   Ea = 209 ± 3 kJ/mol   reaction energy +135 ± 3 kJ/mol
  CN.CNSN1CC1C   Ea = 282 ± 9 kJ/mol   reaction energy +57 ± 3 kJ/mol

---

From NCSCSCS
  C=S.NCSCS   Ea = 201 ± 2 kJ/mol   reaction energy +116 ± 2 kJ/mol
  NC[S+](C[S-])CS   Ea = 203 ± 2 kJ/mol   reaction energy +130 ± 2 kJ/mol
  C=N.SCSCS   Ea = 208 ± 2 kJ/mol   reaction energy +104 ± 2 kJ/mol
  C=N.C=S.SCS   Ea = 254 ± 2 kJ/mol   reaction energy +214 ± 2 kJ/mol
  C=[SH+].NCSC[S-]   Ea = 288 ± 9 kJ/mol   reaction energy +281 ± 9 kJ/mol

---

From CC1CC(=O)C(=O)NC1=O
  CC1CC(=O)C(=O)N=C1O   Ea = 196 ± 3 kJ/mol   reaction energy +69 ± 3 kJ/mol
  CC1CC(=O)C(O)=NC1=O   Ea = 208 ± 3 kJ/mol   reaction energy +62 ± 3 kJ/mol
  CC1C=C(O)C(=O)NC1=O   Ea = 295 ± 3 kJ/mol   reaction energy -15 ± 3 kJ/mol
  CC(=C=O)CC(=O)C(=N)O   Ea = 347 ± 3 kJ/mol   reaction energy +167 ± 3 kJ/mol
  CC(=C=O)CC(=O)C(N)=O   Ea = 347 ± 3 kJ/mol   reaction energy +111 ± 3 kJ/mol
  CC(C=C=O)C(=O)NC=O   Ea = 366 ± 3 kJ/mol   reaction energy +117 ± 3 kJ/mol
  O=C1N[C@@]2(O)C[C@@H]1CC2=O   Ea = 392 ± 3 kJ/mol   reaction energy +34 ± 3 kJ/mol
  CCCC(=O)C(=O)N=C=O   Ea = 454 ± 3 kJ/mol   reaction energy +56 ± 3 kJ/mol

---

From C[C@@H]1CCNO[C@H]1O
  CC(C=O)CCNO   Ea = 203 ± 2 kJ/mol   reaction energy +40 ± 2 kJ/mol
  CC1CC[NH+]([O-])C1O   Ea = 259 ± 9 kJ/mol   reaction energy +80 ± 2 kJ/mol
  CC1CCN1.O=CO   Ea = 263 ± 9 kJ/mol   reaction energy -47 ± 2 kJ/mol
  C[C@@H]1C[C@@H](N)O[C@H]1O   Ea = 331 ± 2 kJ/mol   reaction energy -157 ± 2 kJ/mol
  C/C(=C\O)CCNO   Ea = 340 ± 2 kJ/mol   reaction energy +72 ± 2 kJ/mol
  CCCCNOC=O   Ea = 367 ± 2 kJ/mol   reaction energy -3 ± 2 kJ/mol

---

From CC(=O)C1=NC(C)=C=NC1C
  CC#C/N=C\C.CC(=O)C#N   Ea = 146 ± 3 kJ/mol   reaction energy +28 ± 3 kJ/mol
  CC(=O)C1N=C(C)[C]N=C1C   Ea = 203 ± 3 kJ/mol   reaction energy +18 ± 3 kJ/mol
  [C-]#[N+][C@@H](C)[C@@H](N=C=C)C(C)=O   Ea = 396 ± 4 kJ/mol   reaction energy -32 ± 3 kJ/mol

---

From C[C@@H]1OCC(=C2CC2)[C@@H]1O
  C[C@@H]1OC[C@H](C2CC2)C1=O   Ea = 255 ± 2 kJ/mol   reaction energy -99 ± 2 kJ/mol
  CCOCC(C=O)=C1CC1   Ea = 382 ± 2 kJ/mol   reaction energy +26 ± 2 kJ/mol